Easiest reactions found, calculated (gas phase, no zero-point energy; reactants and products apart; ±0.4 kcal/mol)

Start: CO.F[SiH2]Cl
  CO[SiH2]Cl.F   reaction energy 7.5 kcal/mol; barrier 25.4 kcal/mol
  CO[SiH](F)Cl.[H][H]   reaction energy -25.9 kcal/mol; barrier 28.6 kcal/mol
  C.O[SiH](F)Cl   reaction energy -54.8 kcal/mol; barrier 60.3 kcal/mol
  Cl.OC[SiH2]F   reaction energy 28.4 kcal/mol; barrier 69.9 kcal/mol